[1,5] hydrogen shift, calculated (gas phase, electronic energies; closed-shell steps only; machine-learned potential)

barrier in kJ/mol
CC(=O)C1=CNC(C[SiH3])=NC1 | C/C(O)=C1/C=NC(C[SiH3])=NC1 | 349 ± 3
C/C=C1\C(O)=CCS[Si]1(C)O | C=CC1=C(O)CCS[Si]1(C)O | 260 ± 3
N=C1C=C(N)CN1 | Nc1c[nH]c(N)c1 | 368 ± 2
S=C1C=NC1 | SC1=CN=C1 | 365 ± 2
CCN=C=C=CN | CCNC#CC=N | 195 ± 2
C/C=C1/C=NCO1 | CCc1cnco1 | 314 ± 2
CC#CC/C=C/NCS | CC#CCC/C=[NH+]/C[S-] | 161 ± 3
CC/C=C(CSC)\N=N\C | C=N/N=C(/CCC)CSC | 403 ± 9
C=C(Br)/C(Br)=C(\C)C(C)O | C/C(O)=C(C)/C(Br)=C(/C)Br | 368 ± 3
CC(Br)/N=C(/SCCl)C(N)=O | C/C(Br)=N\C(SCCl)=C(\N)O | 184 ± 3
C=C1OCC1/C(C=O)=C/P | C=C1OCC1/C(C=P)=C/O | 92 ± 3
C=C=C=C(C)C(C)C | CC#CC(C)=C(C)C | 256 ± 1
C=C=C(C(=O)F)C(C)[SiH3] | C#C/C(=C(\O)F)C(C)[SiH3] | 240 ± 3
CC1=C(F)N=NCC1C | C[C@@H]1C=NN=C(F)[C@H]1C | 166 ± 3
CC1=C(/C=C\O)C1C | C[C@@H]1C(=CC=O)[C@H]1C | 117 ± 1
C=C=C=C(C)C(C)C | C=C(C#CC)C(C)C | 259 ± 1
C=C(C)/C(C)=C(/Cl)C#N | C=C(C)C(=C)C(Cl)=C=N | 374 ± 3
Cc1n[nH]c(CO)c1C | Cc1[nH]nc(CO)c1C | 204 ± 3
C/C=N/C(CCC)/N=C(\C)Cl | C=C(Cl)[N-]C(CCC)/[NH+]=C/C | 177 ± 3
CC1(O)NC/C(=C/NO)C1=O | CC1(O)NCC(/C=N/O)=C1O | 42 ± 3
N#CC[C+]1CCCC1 | [NH+]#CCC1=CCCC1 | 143 ± 2